[R]C([O-])C(C)=O ([1,3] shift of a group): computed barriers against R (gas phase, no zero-point energy; closed-shell steps only; lowest routes found; ±0.5 kcal/mol)

R = methyl: CC(=O)C(C)[O-] → COC(C)[C-]=O

| R | barrier relative to R = H (kcal/mol) | reaction energy (kcal/mol) |
|---|---|---|
| trifluoromethyl | 0.7 | 46.9 |
| benzyl | 2.1 | 42.4 |
| 4-aminophenyl | 0.1 | 44.8 |
| H | 0.0 | 39.1 |
| fluoro | 9.9 | 58.2 |
| methyl | 0.6 | 40.0 |
(R = H: 74.9 kcal/mol)